Calculated reactions (gas phase, electronic energies; closed-shell steps only; ±0.8 kcal/mol)

From COC(CCC(C)C)OCN
* C=O.CC(C)CCCOCN, Ea = 90.1 kcal/mol  (loss of formaldehyde)